Computed barriers and reaction energies (gas phase, no zero-point energy; products apart; closed-shell steps only; from a machine-learned potential)

reactant: CC1(C)CC[N:1]=[CH:2]C1[NH2:3]
product: CC1(C)CC[NH:1][C@H:2]2[C@@H]1[NH:3]2
bonds: broken N3–H4; formed N1–H4, C2–N3
barrier: 74 ± 1 kcal/mol
reaction energy: +15 ± 1 kcal/mol

reactant: CC1(C)CCN=[CH:1][CH:2]1[NH2:3]
product: CC(C)(CCN=[CH2:1])[CH:2]=[NH:3]
bonds: broken C1–C2, N3–H4; formed C1–H4
barrier: 82 ± 2 kcal/mol
reaction energy: +19 ± 1 kcal/mol

reactant: CC1(C)CCN=[CH:1][CH:2]1[NH2:3]
product: CC(C)(CC[N+]#[C-:1])[CH:2]=[NH:3].[H:4][H:5]
bonds: broken C1–C2, C1–H4, N3–H5; formed H4–H5
barrier: 100 ± 1 kcal/mol
reaction energy: +48 ± 1 kcal/mol

reactant: C[C:1]1(C)CCN=C[CH:2]1[NH2:3]
product: C[CH:1](C)CC/N=C\[CH:2]=[NH:3]
bonds: broken C1–C2, N3–H4; formed C1–H4
barrier: 104 ± 1 kcal/mol
reaction energy: +19 ± 1 kcal/mol

reactant: [O-][CH:2]=[C:1]=C=C=[SH+]
product: O=[C:2]=[CH:1]C#CS
bonds: broken C2–H3; formed C1–H3
barrier: 14 ± 1 kcal/mol
reaction energy: -41 ± 1 kcal/mol